Calculated relative energies of isomers, kJ/mol (electronic energies, gas phase; best shapes found; machine-learned potential)

isomer,energy
C/C(F)=C\C1BCCC1,0
C=CCB/C=C\C(C)F,63 ± 3
BCCC/C=C/C(=C)F,93 ± 3
C[C@H](F)[C@H]1B2CCC[C@@H]21,93 ± 3
BCC/C=C\C=C(/C)F,95 ± 3
BC(/C=C(\C)F)CC=C,113 ± 3

---

isomer,energy
CC1=CC(Br)=CC=NN1,0
CC1=CNN=CC=C1Br,12 ± 3
CC1=CC1(Br)/C=C\N=N,207 ± 3

---

isomer,energy
O=C1CC2OC(=N1)SCS2,0
C=C(N=C=S)OCSC=O,42 ± 3
S=C1N=C2CC(O1)SCO2,84 ± 3
[O-]C(=S)/N=C1\CC=[S+]CO1,191 ± 9
SC1=NC2=CC(O1)SCO2,210 ± 3

---

isomer,energy
C/C=C\N=C1\OCC1C,0
C/C=C\N=C=C(C)CO,48 ± 3
C[C@H]1C=N[C@@]12OC[C@H]2C,63 ± 3

---

isomer,energy
CCC(C)(C=N)OC,0
COC(C)CCC=N,2 ± 2
CO[C@]1(C)CC[C@H]1N,22 ± 2
C=C(CC[CH-][NH3+])OC,283 ± 2

---

isomer,energy
C/C=N/C(CN)SN,0
CC(/N=C/CN)SN,4 ± 2
CC(N/C=C/N)SN,24 ± 2
C[C@H](N[C@@H]1CN1)SN,59 ± 2

---

isomer,energy
CC#CCCOC(C)=O,0
C=C=C(C)COC(C)=O,9 ± 2
C=C1OCCC=C(C)O1,32 ± 2
CC1=C2CCOC2(C)O1,89 ± 2
C=C(O)OCCC#CC,108 ± 2
CC1=C=CCOC(C)O1,136 ± 2
CC1=C=CCOC1(C)O,145 ± 2

---

isomer,energy
BC(C=O)C(C)C,0
CC(C)CC1=[O+][BH2-]1,2 ± 2
[BH3-]C(C#[O+])C(C)C,65 ± 2

---

isomer,energy
C=NC(O)(C=O)/C=N/C,0
C=NO/C=C(O)/C=N/C,133 ± 3
C/N=C/C1=CONCO1,146 ± 3
C=N/C=C(/O)CON=C,152 ± 3

---

isomer,energy
CN[C@](C)(N)[C@H](C#N)CCl,0
CNC(C)(N)C(=C=N)CCl,99 ± 3
CN[C@](C)(N)[C@]1(CCl)C=N1,165 ± 3